Loss of hydrogen fluoride, calculated (electronic energies, gas phase; products apart; closed-shell steps only; ±0.03 eV)

barrier, reaction energy in eV
O[BH-](C(F)S)[S+]1C=C1O → F.O=C=CSB(O)CS: 0.53, -2.77
COC(F)(S)ONSC → COC(=S)ONSC.F: 1.59, 0.05
CC[C@](F)(Cl)[C@@H](N)N=O → C/C=C(\Cl)C(N)N=O.F: 2.94, 0.66
C[C@]1(F)CC(=O)CC[C@H]1O → C=C1CC(=O)CCC1O.F: 2.39, 0.86
C[C@H](O/N=C\Cl)[C@](C)(N)F → CC(=N)C(C)O/N=C\Cl.F: 2.08, 0.72
CN(S)CN(F)CS → CN(S)C/N=C/S.F: 2.16, -1.53
CCCC(O)SF → CCCC(O)=S.F: 2.27, -0.81
C[C@](F)(Cl)[C@H](S)NC=S → C=C(Cl)C(S)NC=S.F: 2.88, 0.78
C=C(F)[C@H]1C[C@@H]1C → C=C=C1CC1C.F: 3.57, 1.59
C=C=C=C(F)[C@H]1C[C@@H]1C → C=C=C=C=C1CC1C.F: 3.33, 1.27
C=C(/C=C(/O)F)CC → C=C(C=C=O)CC.F: 2.11, 0.27
CCC1(F)OC=C1O → C/C=C1/OC=C1O.F: 2.96, 0.89
C=C(C)C(N)(F)CC → C=C(C)/C(N)=C/C.F: 1.92, 0.67
CCCC(O)SF → CCCSC=O.F: 2.24, -0.71
C=C/C=C(\C(=O)F)P(C)C → C=C=CC(=C=O)P(C)C.F: 2.73, 1.72